Lowest calculated barriers found (gas phase, no zero-point energy; products apart; ±0.03 eV)

C=C(CN)C(=O)CC(C)=O

| product | barrier (eV) | reaction energy (eV) |
|---|---|---|
| C=C(C)OCC(=C=O)CN | 1.78 | +1.10 |
| C=C1CNC1(O)CC(C)=O | 2.27 | +0.67 |
| CC1(O)CC(=O)/C(=C/N)C1 | 2.30 | -0.69 |
| C=C(CN)C(=O)/C=C(/C)O | 2.59 | -0.17 |
| NCC1CCC(=O)CC1=O | 4.04 | -0.79 |
| C=CC(=O)CC(C)=O.C=N | 4.64 | +1.05 |